Calculated reactions, lowest barriers found (gas phase, electronic energies; reactants and products apart; closed-shell steps only; from a machine-learned potential)

{"reactant": "O=N[C@@]1(C=S)CO[C@@H](O)C1", "reactions_ev": [{"product": "N=O.OC1C=C(C=S)CO1", "barrier": 1.74, "reaction_energy": 0.96, "error": 0.09}, {"product": "O=CCC(C=S)(CO)N=O", "barrier": 1.93, "reaction_energy": 0.38, "error": 0.03}, {"product": "[O-]N[C@@]1(C#[S+])CO[C@@H](O)C1", "barrier": 2.05, "reaction_energy": 1.29, "error": 0.09, "type": "[1,3] hydrogen shift"}, {"product": "C=S.O=NC1=COC(O)C1", "barrier": 2.24, "reaction_energy": 0.84, "error": 0.03}, {"product": "O.O=NC1(C=S)C=COC1", "barrier": 2.99, "reaction_energy": 0.76, "error": 0.03, "type": "loss of water"}, {"product": "O=NC(C=S)(/C=C\\O)CO", "barrier": 3.6, "reaction_energy": 0.71, "error": 0.03}]}
{"reactant": "CCO[C@@H](CF)[C@H](C)N", "reactions_ev": [{"product": "C=C(OCC)C(C)N.F", "barrier": 2.86, "reaction_energy": 0.24, "error": 0.03, "type": "loss of hydrogen fluoride"}, {"product": "C=C.C[C@H](N)[C@@H](O)CF", "barrier": 2.94, "reaction_energy": 0.65, "error": 0.03, "type": "loss of ethylene"}, {"product": "C/C(N)=C\\CF.CCO", "barrier": 3.2, "reaction_energy": 0.48, "error": 0.03, "type": "loss of ethanol"}, {"product": "C.CCOC(C=N)CF", "barrier": 3.74, "reaction_energy": 0.76, "error": 0.09, "type": "loss of methane"}, {"product": "C=CN.CC.O=CCF", "barrier": 4.23, "reaction_energy": 1.29, "error": 0.03}]}
{"reactant": "CC(Cl)NCC1=CS1", "reactions_ev": [{"product": "C/C=N/CC1=CS1.Cl", "barrier": 1.09, "reaction_energy": 0.73, "error": 0.02, "type": "loss of hydrogen chloride"}, {"product": "CC(Cl)NCC=C=S", "barrier": 1.62, "reaction_energy": -1.25, "error": 0.09}, {"product": "C=C=CSNC(C)Cl", "barrier": 2.05, "reaction_energy": -0.46, "error": 0.09}]}
{"reactant": "CCN/C=C(\\O)SC", "reactions_ev": [{"product": "CCNC=C=O.CS", "barrier": 2.18, "reaction_energy": 1.17, "error": 0.03, "type": "loss of methanethiol"}]}
{"reactant": "C=C[C@@](N)(F)N1NC[C@H]1F", "reactions_ev": [{"product": "C=CC(=N)N1NCC1F.F", "barrier": 1.66, "reaction_energy": 0.41, "error": 0.03, "type": "loss of hydrogen fluoride"}, {"product": "C/C=C(/N)F.FC1=NNC1", "barrier": 2.41, "reaction_energy": 0.88, "error": 0.03}]}
{"reactant": "CC#C/C(=C\\N)P(C)C", "reactions_ev": [{"product": "CC=C=C(C=N)P(C)C", "barrier": 2.04, "reaction_energy": 0.21, "error": 0.03, "type": "[1,5] hydrogen shift"}, {"product": "C=C=C=C(CN)P(C)C", "barrier": 3.79, "reaction_energy": 0.98, "error": 0.03, "type": "[1,5] hydrogen shift"}]}
{"reactant": "C=C(Cl)N1[PH]2=[PH]1C2", "reactions_ev": [{"product": "C#CN1PCP1.Cl", "barrier": 1.89, "reaction_energy": 1.58, "error": 0.02, "type": "loss of hydrogen chloride"}, {"product": "C=P.ClC12C[PH]1=N2", "barrier": 1.95, "reaction_energy": 1.5, "error": 0.02}, {"product": "ClC1=NPCPC1", "barrier": 2.29, "reaction_energy": -0.68, "error": 0.02}, {"product": "C=C(Cl)N=P.C=P", "barrier": 2.75, "reaction_energy": 1.91, "error": 0.02}, {"product": "C/C(Cl)=N\\PC=P", "barrier": 2.85, "reaction_energy": 0.34, "error": 0.02}]}
{"reactant": "CC12OON1CC2=S", "reactions_ev": [{"product": "CC(=O)C(=S)CN=O", "barrier": 0.45, "reaction_energy": -3.17, "error": 0.09}]}
{"reactant": "Cc1c[nH]sc1=O.O[SiH2]C(O)O", "reactions_ev": [{"product": "CC1=CNSC1(O)O[SiH2]C(O)O", "barrier": 1.57, "reaction_energy": 0.36, "error": 0.04, "type": "addition"}, {"product": "C[C@@H]1C(=O)SN[C@H]1O[C@H](O)[SiH2]O", "barrier": 1.77, "reaction_energy": -0.31, "error": 0.04, "type": "addition"}]}
{"reactant": "O=CCC1=NC1.SC1=CC1Br", "reactions_ev": [{"product": "O[C@@H](CC1=NC1)[C@@H]1C(=S)[C@H]1Br", "barrier": 1.0, "reaction_energy": -1.21, "error": 0.03, "type": "addition"}, {"product": "O=C/C=C1/CN1[C@@H]1[C@@H](S)[C@H]1Br", "barrier": 1.14, "reaction_energy": -1.62, "error": 0.03, "type": "addition"}, {"product": "O=CC[C@@]1(SC2=C[C@@H]2Br)CN1", "barrier": 1.4, "reaction_energy": -1.3, "error": 0.03, "type": "addition"}]}
{"reactant": "C#CC(C)(C=O)C=C=O", "reactions_ev": [{"product": "CC(=C=CC=O)C=C=O", "barrier": 2.27, "reaction_energy": -0.43, "error": 0.02, "type": "[1,3] shift of a group"}, {"product": "CC1=C=COC1C=C=O", "barrier": 2.46, "reaction_energy": 1.38, "error": 0.02}, {"product": "C#COC=C=C(C)C=O", "barrier": 2.48, "reaction_energy": 1.58, "error": 0.02, "type": "[3,3] sigmatropic shift"}, {"product": "CC1=CC1(C=O)C=C=O", "barrier": 3.09, "reaction_energy": 0.29, "error": 0.09}]}
{"reactant": "CCC1C(=O)CC1(C)C", "reactions_ev": [{"product": "C=C=O.CCC=C(C)C", "barrier": 1.97, "reaction_energy": 1.12, "error": 0.02, "type": "retro-[2+2] cycloaddition"}, {"product": "C=C(C)C.CCC=C=O", "barrier": 1.97, "reaction_energy": 1.18, "error": 0.02, "type": "retro-[2+2] cycloaddition"}, {"product": "C/C=C/C(C)(C)CC=O", "barrier": 3.16, "reaction_energy": 0.2, "error": 0.02}, {"product": "CCC1(C=O)CC1(C)C", "barrier": 3.25, "reaction_energy": 0.34, "error": 0.02}, {"product": "CCC1=C(O)CC1(C)C", "barrier": 3.44, "reaction_energy": 0.55, "error": 0.02}, {"product": "CCC1C(O)=CC1(C)C", "barrier": 3.54, "reaction_energy": 0.66, "error": 0.02}]}